Calculated reaction energies (gas phase, electronic energies; products apart; ±2 kJ/mol)

reactant: NC(=O)C1C=COC1
product: N=C(O)C1C=COC1
reaction energy: +47 kJ/mol

reactant: NC(=O)C1C=COC1
product: C/C(=C\C=O)C(N)=O
reaction energy: -10 kJ/mol

reactant: NC(=O)C1C=COC1
product: C=C(CC=O)C(N)=O
reaction energy: +1 kJ/mol

reactant: NC(=O)C1C=COC1
product: C1=CCOC1.N=C=O
reaction energy: +87 kJ/mol

reactant: NC(=O)C1C=COC1
product: NC(=O)C/C=C\C=O
reaction energy: -11 kJ/mol

reactant: NC(=O)C1C=COC1
product: C1=COCC1.N=C=O
reaction energy: +72 kJ/mol


reactant: ClC1C=COC1
product: Cl.c1ccoc1
reaction energy: +2 kJ/mol

reactant: ClC1C=COC1
product: ClC1C=CCO1
reaction energy: 0 kJ/mol

reactant: ClC1C=COC1
product: O=C[C@@H]1C[C@@H]1Cl
reaction energy: +40 kJ/mol

reactant: ClC1C=COC1
product: ClC1CC=CO1
reaction energy: -6 kJ/mol

reactant: ClC1C=COC1
product: C/C(Cl)=C\C=O
reaction energy: -9 kJ/mol